Hydrogen shift: 10 computed examples (electronic energies, gas phase; closed-shell steps only; ±3 kJ/mol)

(barrier, reaction energy; kJ/mol)
- CC1=CSC=NC1 → CC1=C[SH+]C=N[CH-]1: 194, 182
- C1=CCNC=C1 → C1=CCC=[NH+][CH-]1: 202, 89
- C1=CCN(C2CC2)C=C1 → C1=CCC=[N+](C2CC2)[CH-]1: 208, 93
- O=C(O)CN1C=CC=CC1 → O=C(O)C[N+]1=CCC=C[CH-]1: 210, 94
- CP(C)N1C=CC=CC1 → CP(C)[N+]1=CCC=C[CH-]1: 211, 100
- C[C@@H]1OB[Si@]1(C)O → CC1=[O+][BH2-][Si]1(C)O: 227, 99
- FC(F)(F)N1C=CC=CC1 → FC(F)(F)[N+]1=CCC=C[CH-]1: 230, 123
- NC(=O)N1C=CC=CC1 → NC(=O)[N+]1=CCC=C[CH-]1: 239, 125
- CC1=NOCCC1=S → CC1=N[OH+]CC=C1[S-]: 252, 208
- C=CC[C@@H](C)[C@H]1SC=NS1 → C=CCC(C)C1=[S+]C[N-]S1: 287, 118